Lowest calculated barriers found (electronic energies, gas phase; products apart; machine-learned potential)

CN(C)C=C=Cc1ccc(N)cc1
* CN(C)[C]/C=C\c1ccc(N)cc1, barrier 2.38 ± 0.04 eV, reaction energy +0.66 ± 0.04 eV  ([1,2] hydrogen shift)
CCC=C=CC(=O)OC
* CCC#C/C=C(\O)OC, barrier 2.26 ± 0.02 eV, reaction energy +0.87 ± 0.02 eV  ([1,5] hydrogen shift)
* CCc1ccc(OC)o1, barrier 2.61 ± 0.02 eV, reaction energy -0.42 ± 0.02 eV
* C#CCC(=O)OC.C=C, barrier 2.67 ± 0.02 eV, reaction energy +1.37 ± 0.02 eV  (loss of ethylene)
* C/C=C/C=C\C(=O)OC, barrier 2.85 ± 0.02 eV, reaction energy -0.69 ± 0.02 eV  ([1,3] hydrogen shift)
* CCC#CC=C=O.CO, barrier 2.85 ± 0.02 eV, reaction energy +1.73 ± 0.02 eV  (loss of methanol)
* CCC=C=C=C(O)OC, barrier 3.01 ± 0.02 eV, reaction energy +1.51 ± 0.02 eV  ([1,3] hydrogen shift)
* C#C/C=C/C.COC=O, barrier 3.60 ± 0.02 eV, reaction energy +1.23 ± 0.02 eV